Calculated reactions, lowest barriers found (gas phase, no zero-point energy; reactants and products apart; closed-shell steps only)

Reactions of CC#C/C=C(\O)CC
* CC=C=CC(=O)CC, ΔE -4.5 ± 0.3 kcal/mol, Ea = 38.8 ± 0.3 kcal/mol  ([1,5] hydrogen shift)
Reactions of C=C1O[SiH2]1.C=CP(C)NC
* C=CP(C)N(C)CC1O[SiH2]1, ΔE -21.4 ± 0.7 kcal/mol, Ea = 85.0 ± 0.9 kcal/mol  (addition)
Reactions of CC#CC(=O)C(C)CCl
* C=CCCl.CC=C=C=O, ΔE 33.0 ± 0.6 kcal/mol, Ea = 57.4 ± 0.6 kcal/mol
* C=C(C)C(=O)C#CC.Cl, ΔE 14.7 ± 0.6 kcal/mol, Ea = 60.0 ± 0.6 kcal/mol  (loss of hydrogen chloride)
* CC#C/C(O)=C(\C)CCl, ΔE 6.3 ± 0.6 kcal/mol, Ea = 70.5 ± 0.6 kcal/mol  ([1,3] hydrogen shift)
Reactions of S=C1CSCNC1=S
* S=C1CSCN=C1S, ΔE 4.5 ± 0.6 kcal/mol, Ea = 37.2 ± 0.6 kcal/mol  ([1,3] hydrogen shift)
* C=C(S)C(=S)NC=S, ΔE 6.2 ± 0.6 kcal/mol, Ea = 49.3 ± 0.6 kcal/mol
* S=C1NCSC=C1S, ΔE -7.5 ± 0.6 kcal/mol, Ea = 50.9 ± 0.6 kcal/mol  ([1,3] hydrogen shift)
* S=C1NCSC12CS2, ΔE -3.7 ± 0.6 kcal/mol, Ea = 50.9 ± 0.9 kcal/mol
* C=NC(=S)C(=S)CS, ΔE 22.0 ± 0.6 kcal/mol, Ea = 62.0 ± 0.6 kcal/mol
* SC12CSCN=C1S2, ΔE 24.3 ± 0.6 kcal/mol, Ea = 69.6 ± 0.6 kcal/mol
* N=CSCC(S)=C=S, ΔE 23.9 ± 0.6 kcal/mol, Ea = 70.3 ± 0.6 kcal/mol
Reactions of C1=C2CCNN2N1.NC(=S)Cl
* C1=C2CCNN2N1.Cl.N=C=S, ΔE 8.1 ± 0.8 kcal/mol, Ea = 15.4 ± 0.8 kcal/mol  (loss of hydrogen chloride)
Reactions of C1=CC2(CN2)O1.N=C=C=CN
* N#C/C(=C\N)[C@@H]1C[C@]2(CN2)O1, ΔE -75.4 ± 0.8 kcal/mol, Ea = 13.2 ± 0.8 kcal/mol  (addition)
* N[C@@H]1C#CN[C@@H]2O[C@]3(CN3)[C@H]12, ΔE -4.8 ± 0.8 kcal/mol, Ea = 37.4 ± 0.8 kcal/mol  ([4+2] cycloaddition)
* N[C@@H]1C#CN[C@@H]2[C@H]1O[C@]21CN1, ΔE -1.8 ± 0.8 kcal/mol, Ea = 37.7 ± 0.8 kcal/mol  ([4+2] cycloaddition)
Reactions of CCOCC=C=C(C)S
* C=C/C=C(/C)S.CC=O, ΔE -12.6 ± 0.6 kcal/mol, Ea = 41.5 ± 0.7 kcal/mol  (loss of acetaldehyde)
* C=C/C=C(\C)S.CC=O, ΔE -11.3 ± 0.6 kcal/mol, Ea = 43.3 ± 0.6 kcal/mol  (loss of acetaldehyde)
* CCOC/C=C\C(C)=S, ΔE -14.4 ± 0.6 kcal/mol, Ea = 44.8 ± 0.6 kcal/mol  ([1,3] hydrogen shift)
* CC#C/C=C/OCC.S, ΔE 12.6 ± 0.6 kcal/mol, Ea = 63.0 ± 0.6 kcal/mol  (loss of hydrogen sulfide)
* C=C.CC(S)=C=CCO, ΔE 18.7 ± 0.6 kcal/mol, Ea = 72.0 ± 0.6 kcal/mol  (loss of ethylene)
Reactions of N[C@@H](O)C1=NC[C@H]1CF
* C=N/C(=C\CF)C(N)O, ΔE 1.0 ± 0.6 kcal/mol, Ea = 40.2 ± 0.6 kcal/mol  (ring opening)
* N.O=CC1=NCC1CF, ΔE 14.4 ± 0.6 kcal/mol, Ea = 42.4 ± 0.6 kcal/mol  (loss of ammonia)
* N=CC1=NCC1CF.O, ΔE 13.7 ± 0.6 kcal/mol, Ea = 60.6 ± 0.6 kcal/mol  (loss of water)
* C=CCF.N#CC(N)O, ΔE 7.5 ± 0.6 kcal/mol, Ea = 60.9 ± 2.1 kcal/mol  (retro-[2+2] cycloaddition)
* N.O/C=C1\N=CC1CF, ΔE 24.0 ± 0.6 kcal/mol, Ea = 79.6 ± 0.6 kcal/mol  (loss of ammonia)